Isomers by computed energy, kJ/mol (gas phase, no zero-point energy; best shapes found; ±2 kJ/mol)

isomer,energy
CB(C)N/C=N/CC(N)=O,0
CBN/C(C)=N/CC(N)=O,28
C[BH-](C)[NH+]=C=NCC(N)=O,197

isomer,energy
CC(C)(C)C(C=O)CCC(=O)O,0
CC(C)(C)C1=COC(O)(O)CC1,42
CC(C)(C)[C@H]1CC=C(O)O[C@H]1O,74